Calculated reaction energies (electronic energies, gas phase; products apart; closed-shell steps only; from a machine-learned potential)

reaction, reaction energy (kcal/mol)
O[C@@H]1CC[C@@H]1C[SiH3]>>C[C@H]1CC[C@H]1O[SiH3],-23.1 ± 0.5
O[C@@H]1CC[C@@H]1C[SiH3]>>C=CC[SiH3].C=CO,19.1 ± 0.5
O[C@@H]1CC[C@@H]1C[SiH3]>>O.[SiH3]CC1C=CC1,18.4 ± 0.5
C=C=C1OC(C)CC1(C)C>>C=CCC(C)(C)C(=O)C=C,-10.4 ± 0.4
C=C=C1OC(C)CC1(C)C>>C[C@@H]1C[C@]2(C)CCC=C2O1,-26.0 ± 0.4
C=C(N)C(C)(N)CN>>C/C(N)=C(/C)N.C=N,26.4 ± 0.6
C=C(N)C(C)(N)CN>>CC(=N)C(C)(N)CN,-2.2 ± 0.6
C=C(N)C(C)(N)CN>>C=C(N)C(C)N.C=N,24.9 ± 0.6
C=C(N)C(C)(N)CN>>C=C(N)CC(C)(N)N,-4.7 ± 0.6
NOC/N=C1\CN1>>C=NC(=N)CON,-24.2 ± 0.5
NOC/N=C1\CN1>>CC(=N)/N=C/ON,-41.7 ± 0.5
NOC/N=C1\CN1>>CN=C=NCON,-24.2 ± 0.5
NOC/N=C1\CN1>>C=NC1CN1.N=O,20.6 ± 2.1
C=C(CC)C(C)(O)C(C)=N>>C#CCC.C/C(N)=C(\C)O,39.4 ± 0.7
C=C(CC)C(C)(O)C(C)=N>>C=C(CC)C(C)=O.CC=N,13.8 ± 0.7
C=C(CC)C(C)(O)C(C)=N>>C.C=C(CC)C(=O)C(C)=N,10.8 ± 0.7
C=C(CC)C(C)(O)C(C)=N>>C=C(CC)C(C)O.CC#N,10.9 ± 0.7
CCC1(CC)N=CC1N(C)C>>C#N.CCC(=CN(C)C)CC,2.1 ± 0.8
CC1(C(O)Cl)CCC1>>CC1(C=O)CCC1.Cl,11.8 ± 0.6
CC1(C(O)Cl)CCC1>>C=C.C=C(C)C(O)Cl,23.9 ± 0.6
CO[C@@]12SCC[C@@H]1C[C@H]2C>>COC1=C(C)CC1CCS,20.7 ± 0.7
CO[C@@]12SCC[C@@H]1C[C@H]2C>>C=CCCS/C(=C/C)OC,20.5 ± 0.7
CO[C@@]12SCC[C@@H]1C[C@H]2C>>C=C[C@@H]1C[C@@H](C)[C@@]1(S)OC,19.2 ± 0.7
CO[C@@]12SCC[C@@H]1C[C@H]2C>>C=CCC1[C]SCC1.CO,61.3 ± 0.7
CO[C@@]12SCC[C@@H]1C[C@H]2C>>COC1(C(C)C)C=CCS1,-3.5 ± 0.7
CO[C@@]12SCC[C@@H]1C[C@H]2C>>C=C1CCSC1(CC)OC,-0.9 ± 0.7
CO[C@@]12SCC[C@@H]1C[C@H]2C>>C/C=C/CS/C(=C/C)OC,16.5 ± 0.7